[1,2] shift of a group, calculated (gas phase, no zero-point energy; closed-shell steps only; from a machine-learned potential, ±0.6 kcal/mol)

barrier, reaction energy in kcal/mol
Cc1ccnc(P(C)C)n1>>C[n+]1[c-]ccnc1P(C)C  116.8  51.8
C=Cc1ncccn1>>C=CN1C#[N+][CH-]C=C1  110.7  58.6
CCC(Br)(CC)SC=N>>CC[C-](CC)[S+](Br)C=N  36.6  26.1
CC(=O)c1ccncn1>>CC(=O)[n+]1[c-]ccnc1  68.8  42.8
O=[N+]([O-])c1ccnc([SiH3])n1>>O=NOc1ccnc([SiH3])n1  52.5  -7.2
N#Cc1ncccn1>>N#CN1C#[N+][CH-]C=C1  102.7  66.5